Computed reactions and their energies (gas phase, no zero-point energy; ±0.6 kcal/mol)

reactant: C[C@@:3]1(N=[NH:4])CC[C@@H:2]1C=[CH2:1]
product: C/[C:3]1=N/[NH:4][CH2:1]/C=[CH:2]/CC1
bonds: broken C2–C3; formed C1–N4
reaction energy: 0 kcal/mol

reactant: N=N[C@:3]1([CH3:4])CC[C@@H:2]1C=[CH2:1]
product: N=N[C:3](CC/[CH:2]=C/[CH3:1])=[CH2:4]
bonds: broken C2–C3, C4–H5; formed C1–H5
reaction energy: -5 kcal/mol